Calculated reactions (gas phase, electronic energies; relative to separate molecules; closed-shell steps only)

C[CH:4]1C(=[CH2:1])CC[CH2:2][O:3]1>>C/[CH:4]=C(\CC[CH:2]=[O:3])[CH3:1]
broken C2-H5, O3-C4; formed C1-H5
Ea = 59.2 ± 0.3 kcal/mol

C[CH:4]1C(=[CH2:1])CC[CH2:2][O:3]1>>C/[CH:4]=C(/CC[CH:2]=[O:3])[CH3:1]
broken C2-H5, O3-C4; formed C1-H5
Ea = 60.4 ± 0.3 kcal/mol

C=C1CCC[O:1][CH:2]1[CH3:3]>>C=C(CCC[OH:1])[CH:2]=[CH2:3]
broken O1-C2, C3-H4; formed O1-H4
Ea = 70.9 ± 0.3 kcal/mol

C=C1C[CH2:1][CH2:2][O:3]C1C>>C=C(C[CH:1]=[CH2:2])C(C)[OH:3]
broken C1-H4, C2-O3; formed O3-H4
Ea = 81.2 ± 0.3 kcal/mol

C=C1CC[CH2:1][O:2][CH:3]1C>>C=C(CC[CH3:1])[C:3](C)=[O:2]
broken C1-O2, C3-H4; formed C1-H4
Ea = 90.8 ± 2.0 kcal/mol

C=C1CC[CH2:1][O:2]C1C>>C=C1CC[CH-:1][OH+:2]C1C
broken C1-H3; formed O2-H3
Ea = 96.9 ± 0.3 kcal/mol

---

C#CC[C:2]1=[CH:1]C(=O)C=CC1=O.O[BH2:3]>>C#CC[C:2]1([BH:3]O)C(=O)C=CC(=O)[CH2:1]1
broken B3-H4; formed C1-H4, C2-B3
Ea = 18.6 ± 0.9 kcal/mol

C#CCC1=CC(=O)[CH:2]=CC1=[O:1].O[BH2:3]>>C#CCC1=CC(=O)[CH2:2]C=C1[O:1][BH:3]O
broken B3-H4; formed O1-B3, C2-H4
Ea = 48.9 ± 1.0 kcal/mol

C#CCC1=CC(=[O:2])C=[CH:1]C1=O.O[BH2:3]>>C#CCC1=CC([O:2][BH:3]O)=C[CH2:1]C1=O
broken B3-H4; formed C1-H4, O2-B3
Ea = 50.9 ± 1.1 kcal/mol

C#CCC1=[CH:2]C(=O)C=CC1=[O:1].O[BH2:3]>>C#CCC1=C([O:1][BH:3]O)C=CC(=O)[CH2:2]1
broken B3-H4; formed O1-B3, C2-H4
Ea = 51.4 ± 1.0 kcal/mol

---

COC[C@H](C)[P:1](C)[C@H:2]([CH3:3])[SH:4]>>COCC(C)[PH:1](C)([CH:2]=[CH2:3])[SH:4]
broken C2-S4, C3-H5; formed P1-S4, P1-H5
Ea = 75.0 ± 0.7 kcal/mol

COC[C@@H](C)P(C)[C@@H:1]([CH3:2])[SH:3]>>COCC(C)P(C)[CH:1]=[S:3].[CH4:2]
broken C1-C2, S3-H4; formed C2-H4
Ea = 85.0 ± 2.1 kcal/mol

C[C@@H](S)P(C)[C@H](C)[CH2:3][O:2][CH3:1]>>CC(S)P(C)C(C)[CH3:3].[CH2:1]=[O:2]
broken C1-H4, O2-C3; formed C3-H4
Ea = 88.8 ± 0.7 kcal/mol

---

O=C1C=CC(=O)[CH:2]=[CH:1]1.c1c[cH:4]nc[cH:3]1>>O=C1C=CC(=O)[C@@H:2]2[C@H:1]1[C@H:4]1C=C[C@@H:3]2C=N1
formed C1-C4, C2-C3
Ea = 25.2 ± 1.0 kcal/mol

O=C1C=CC(=[O:1])C=[CH:2]1.c1cn[cH:4][cH:3]c1>>O=C1C=CC2=C[C@@H:2]1[C@H:3]1C=CC=N[C@H:4]1[O:1]2
formed O1-C4, C2-C3
Ea = 77.7 ± 1.0 kcal/mol

O=C1C=CC(=[O:1])C=[CH:2]1.c1cn[cH:4][cH:3]c1>>O=C1C=CC2=C[C@H:2]1[C@H:3]1C=CC=N[C@H:4]1[O:1]2
formed O1-C4, C2-C3
Ea = 77.8 ± 1.0 kcal/mol